Addition, calculated (gas phase, electronic energies; relative to separate molecules; closed-shell steps only; from a machine-learned potential)

(barrier; eV)
- CC1(S)C=C1S.[NH2+]=NC=C=C[O-] → C[C@]1(S)C=C1S[C@H](C=O)/C=N\N: -0.15 ± 0.09
- O=[N+]([O-])O.OB(O)C1=CCC1 → O=[N+]([O-])O[B-](O)([OH2+])C1=CCC1: 0.21 ± 0.03
- BO.FC1=CCC1 → OB[C@H]1CC[C@@H]1F: 0.61 ± 0.02
- CNC.O=CC1=CCC1 → CN(C)C1CC/C1=C/O: 0.66 ± 0.03
- C1CC2=C(OO2)S1.CC1N=CCS1 → CC1=N[C@H]([C@@]23OO[C@@H]2CCS3)CS1: 0.76 ± 0.04
- C=P.CC(=O)C1=CCC1 → CC(=O)C1=CCC1CP: 0.79 ± 0.03
- C=CCC1=CCC1.C=P → C=CCC1=CCC1CP: 0.81 ± 0.03
- CC1=CC(N)N1.O=C1CC(=O)C1 → CC1=N[C@H](N)[C@H]1C1(O)CC(=O)C1: 0.89 ± 0.04
- C1=C(c2cccs2)CC1.C=P → PCC1(c2cccs2)C=CC1: 1.02 ± 0.03
- Br.N#CCC1=CCC1 → N=C(Br)CC1=CCC1: 1.34 ± 0.02
- C=C1C[Si]1(C)N.N=NCCCO → C[Si]1(N)C=C1CNNCCCO: 1.39 ± 0.04
- C=CC(=C)C.SC1=CCC1 → C=C(C)[C@H](C)[C@@H]1CC=C1S: 1.50 ± 0.03
- O=CC1=CCC1.c1cc[nH]c1 → O/C=C1/CCC1c1cc[nH]c1: 1.57 ± 0.03
- C=CO.OB(O)C1=CCC1 → OCCC1CC=C1B(O)O: 1.57 ± 0.09
- C#N.C1=CCC1 → N=CC1C=CC1: 1.60 ± 0.02
- Cl.Fc1ccc(C2=CCC2)cc1 → Fc1ccc([C@H]2CC[C@@H]2Cl)cc1: 1.71 ± 0.04
- OCC1=CCC1.P → OCC1(P)CCC1: 1.81 ± 0.02
- Cc1ccc(C2=CCC2)cc1.NN → Cc1ccc([C@H]2CC[C@@H]2NN)cc1: 1.94 ± 0.04
- [SiH3]C1=CCC1.c1c[nH]cn1 → [SiH3][C@H]1CC[C@@H]1n1ccnc1: 2.01 ± 0.03
- FC(F)C1=CCC1.NO → ONC1(C(F)F)CCC1: 2.12 ± 0.03
- ClC1=CCC1.Nc1ccccc1 → NC1=CC[C@H]([C@@H]2CC=C2Cl)C=C1: 2.26 ± 0.04
- C1=CCC1.Nc1ccccc1 → NC1=C[C@H]([C@H]2C=CC2)CC=C1: 2.31 ± 0.03
- C1=C(Oc2ccccc2)CC1.S → SC1C=CC(OC2=CCC2)=CC1: 2.56 ± 0.04
- NC1=CCC1.c1c[nH]cn1 → C1=NC(NC2=CCC2)NC1: 2.67 ± 0.03
- C=CC1=CCC1.c1cc[nH]c1 → C/C=C1\CCC1c1ccc[nH]1: 3.01 ± 0.04